Lowest calculated barriers found (gas phase, electronic energies; products apart; closed-shell steps only; from a machine-learned potential, ±0.8 kcal/mol)

CS(=O)(=O)[C@@H]1C=CCC[C@H]1Cl
* CS(=O)(=O)C1C=CCC=C1.Cl, barrier 58.3 kcal/mol, ΔE 14.7 kcal/mol
* C=S(=O)(O)C1C=CCCC1Cl, barrier 62.4 kcal/mol, ΔE 45.6 kcal/mol
* CS(=O)(O)=C1C=CCCC1Cl, barrier 63.0 kcal/mol, ΔE 38.7 kcal/mol